Calculated reaction energies (gas phase, electronic energies; relative to separate molecules; products apart, ions in contact; from a machine-learned potential)

**C[C@@H]1CB1[C@@H](Cl)[C@H](C)O**

| product | reaction energy (kcal/mol) |
|---|---|
| CC1[OH+][B-]2(CC2C)C1Cl | -2.3 ± 0.6 |
| C=CCB[C@@H](Cl)[C@H](C)O | -9.7 ± 0.6 |
| C/C=C/B[C@@H](Cl)[C@H](C)O | -16.6 ± 0.6 |
| C/C=C(\Cl)B1CC1C.O | 8.7 ± 0.7 |
| C=CC(Cl)[B-]1([OH2+])CC1C | -4.8 ± 0.6 |

---

**C/C=C(/C=C\N)CF**

| product | reaction energy (kcal/mol) |
|---|---|
| C[C@@H]1C(CF)=C[C@@H]1N | 14.3 ± 0.6 |
| CC/C(=C/C=N)CF | 0.7 ± 0.6 |
| C[C@@H]1[C@@H](C=N)[C@@H]1CF | 7.0 ± 0.6 |
| C=C(/C=C\N)C(C)F | -3.4 ± 0.6 |

---

**C/C=C/NBO.CC1=C=[S+][C-]=C1C**

| product | reaction energy (kcal/mol) |
|---|---|
| C/C=C/[N-]BO.CC1=C=[S+]C=C1C | -9.6 ± 2.2 |
| C/C=C/NB[O-].CC1=C=[S+]C=C1C | 5.4 ± 2.2 |
| C/C=C/N(BO)[C@@]12S[C@@H]1C(C)=C2C | -55.6 ± 0.9 |

---

**N=C1OC(F)(CSCCl)P1**

| product | reaction energy (kcal/mol) |
|---|---|
| N=C=P.O=C(F)CSCCl | 6.3 ± 0.7 |
| FC(=P)CSCCl.N=C=O | 2.0 ± 0.7 |
| F.N=C1O/C(=C\SCCl)P1 | 16.5 ± 0.7 |
| N=C=PC(O)(F)CSCCl | 3.7 ± 0.7 |